Lowest calculated barriers found (gas phase, electronic energies; reactants and products apart; closed-shell steps only)

Start: CO[C@@H]1C[C@@]1(S)C(=N)O
* CO[C@@H]1C[C@@]1(S)C(N)=O, barrier 153 ± 3 kJ/mol, ΔE = -60 ± 3 kJ/mol  ([1,3] hydrogen shift)
* CO[C@@H]1C[C@]12SC2=N.O, barrier 233 ± 3 kJ/mol, ΔE = 152 ± 3 kJ/mol  (loss of water)
* COC(C)C(=S)C(=N)O, barrier 274 ± 3 kJ/mol, ΔE = -37 ± 3 kJ/mol
* CO[C@@H]1C[C@@]1(S)C#N.O, barrier 277 ± 3 kJ/mol, ΔE = 50 ± 3 kJ/mol  (loss of water)
* CO[C@@H]1C[C@@H]1S.N=C=O, barrier 370 ± 3 kJ/mol, ΔE = 32 ± 3 kJ/mol  (loss of isocyanic acid)

Start: C=NCC(N)(F)[SiH](C)C
* C=NCC(=N)[SiH](C)C.F, barrier 164 ± 3 kJ/mol, ΔE = 61 ± 3 kJ/mol  (loss of hydrogen fluoride)
* C[SiH](C)C1(F)CNCN1, barrier 250 ± 3 kJ/mol, ΔE = -28 ± 3 kJ/mol
* C=N/C=C(/N)[SiH](C)C.F, barrier 309 ± 3 kJ/mol, ΔE = 36 ± 3 kJ/mol  (loss of hydrogen fluoride)
* C=NC.C[SiH](C)C(=N)F, barrier 327 ± 9 kJ/mol, ΔE = 74 ± 3 kJ/mol
* C[Si]1(C)CNCC1(N)F, barrier 372 ± 3 kJ/mol, ΔE = -61 ± 3 kJ/mol

Start: CC/C(=C/O)CC(=O)O
* C=C(C=O)CC.O.[C-]#[O+], barrier 237 ± 2 kJ/mol, ΔE = 122 ± 2 kJ/mol
* C=C(C=O)CC.O=CO, barrier 272 ± 2 kJ/mol, ΔE = 84 ± 2 kJ/mol  (loss of formic acid)

Start: C=C=C1OC1(P)C#N
* C=C1C(=O)C1(P)C#N, barrier 93 ± 9 kJ/mol, ΔE = -87 ± 2 kJ/mol  ([1,3] shift of a group)
* CC#COC(=P)C#N, barrier 182 ± 2 kJ/mol, ΔE = -47 ± 2 kJ/mol

Start: CCSNOC
* C=C.CONS, barrier 341 ± 2 kJ/mol, ΔE = 116 ± 2 kJ/mol  (loss of ethylene)

Start: C/C=C(\O)C(C)(CC)N=O
* CC[C@@]1(C)C(=O)[C@@H](C)N1O, barrier 100 ± 3 kJ/mol, ΔE = -46 ± 3 kJ/mol
* C/C=C(O)/C(C)=N\O.C=C, barrier 179 ± 3 kJ/mol, ΔE = 32 ± 3 kJ/mol  (loss of ethylene)
* C=C(CC)/C(O)=C/C.N=O, barrier 198 ± 3 kJ/mol, ΔE = 114 ± 3 kJ/mol
* CCC(=O)C(C)(CC)N=O, barrier 276 ± 3 kJ/mol, ΔE = -41 ± 3 kJ/mol  ([1,3] hydrogen shift)

Start: CC(CC=O)S(C)(=O)=O
* C=S1(=O)OC(O)CC1C, barrier 204 ± 3 kJ/mol, ΔE = 163 ± 3 kJ/mol
* CC1=S(C)(=O)OC(O)C1, barrier 243 ± 3 kJ/mol, ΔE = 188 ± 3 kJ/mol
* C=S(=O)(O)C(C)CC=O, barrier 260 ± 3 kJ/mol, ΔE = 191 ± 3 kJ/mol  ([1,3] hydrogen shift)
* CC(CC=O)=S(C)(=O)O, barrier 293 ± 3 kJ/mol, ΔE = 187 ± 3 kJ/mol  ([1,3] hydrogen shift)
* COS(C)(=O)=CCC=O, barrier 417 ± 3 kJ/mol, ΔE = 242 ± 3 kJ/mol  ([1,3] shift of a group)
* C=C=O.CC=S(C)(=O)O, barrier 467 ± 3 kJ/mol, ΔE = 296 ± 3 kJ/mol  (loss of ketene)

Start: B=CC#C.OC=C=CC=S
* C#C/C=[BH-]\[S+]1C=C1/C=C\O, barrier 246 ± 3 kJ/mol, ΔE = -132 ± 3 kJ/mol